Calculated reactions (gas phase, electronic energies; relative to the pair in contact; machine-learned potential)

From CSC(=O)CC1CC1.C[S-]
- CS.CS/C([O-])=C/C1CC1: activation energy 0.49 ± 0.03 eV
- [CH2-]C(CSC)CC(=O)SC: activation energy 1.81 ± 0.03 eV
- CSCC[CH-]CC(=O)SC: activation energy 1.84 ± 0.03 eV
- CSCC1CC1.C[S-].[C-]#[O+]: activation energy 2.29 ± 0.03 eV
- [CH2-]CC(CC(=O)SC)SC: activation energy 2.86 ± 0.09 eV
- CSCC[C@H]1C[C@@]1([O-])SC: activation energy 2.97 ± 0.09 eV